Loss of ketene, calculated barrier (electronic energies, gas phase; closed-shell steps only)

(barrier; kJ/mol)
C=C(C#N)C(C)=O → C=C=O.C=CC#N: 374 ± 2
C=C(O)C=C=CS → C#CCS.C=C=O: 223 ± 2
CC#CC(Br)(CCC)C(C)=O → C=C=O.CC#CC(Br)CCC: 377 ± 3
C=C(O)N(C#N)SC(=O)Cl → C=C=O.N=C=NSC(=O)Cl: 191 ± 3
CN[C@]1(C)C[C@]12CO2 → C=C(C)NC.C=C=O: 179 ± 9
C=C(O)N(C#N)SC(=O)Cl → C=C=O.N#CNSC(=O)Cl: 234 ± 3